Easiest reactions found, calculated (gas phase, electronic energies; products apart, ions in contact; closed-shell steps only; from a machine-learned potential)

product, barrier, reaction energy (kcal/mol)

**C[C@@H]1C[C@]2(CO2)S1**
CC1CC(=O)CS1	42.0 ± 0.6	-40.5 ± 0.5
C[C@@H]1C[C@@H](C=O)S1	46.5 ± 0.5	-21.3 ± 0.5
C=CCC1(S)CO1	56.9 ± 2.1	4.3 ± 0.5
CC1C=C(CO)S1	57.6 ± 0.5	-8.6 ± 0.5
C=CC.S=C1CO1	60.5 ± 2.1	25.2 ± 0.5

* * *

**COC([O-])(F)Cc1ccc(N)cc1**
COC(=O)Cc1ccc(N)cc1.[F-]	1.6 ± 0.9	-0.9 ± 0.9
COC([O-])(F)CC1=CCC(=N)C=C1	79.3 ± 0.9	21.9 ± 0.9

* * *

**CC1=C(N)B(O)NCC1**
CC1CC=[NH+][B-](O)=C1N	65.3 ± 0.6	42.7 ± 2.1
CC1=C(N)[BH-](O)[NH+]=CC1	73.5 ± 0.7	36.4 ± 0.6
CC1CCNB([O-])C1=[NH2+]	77.4 ± 0.6	24.6 ± 0.7
C/C(=C\N)CCN=BO	83.0 ± 0.6	42.9 ± 0.6
C.N=C=C1CCNB1O	102.7 ± 0.7	26.8 ± 0.6
C=NB(O)C(N)=C(C)C	107.7 ± 0.6	29.9 ± 0.6

* * *

**CC(S)C(Br)[NH2+][BH-]1OCC1=S**
C[C@@H](S)[C@H](Br)NBOCC=S	41.0 ± 0.8	-35.2 ± 0.8
CO[BH-](C#[S+])NC(Br)C(C)S	70.4 ± 0.8	10.0 ± 0.8

* * *

**C=C1N(C)COC1(CC)CC**
CCC(CC)=C(C)N(C)C=O	80.6 ± 0.8	-10.9 ± 0.8
C=CC(CC)(CC)OCN=C	106.8 ± 2.1	20.7 ± 0.8

* * *

**SN=C=CO[n+]1[c-]ccs1**
S=CC=C=NOC=C=NS	10.3 ± 0.7	-7.4 ± 0.8